Lowest calculated barriers found (electronic energies, gas phase; products apart; closed-shell steps only; from a machine-learned potential)

Start: CC(S)CC(C)(C)C

| product | barrier (eV) | reaction energy (eV) | kind |
|---|---|---|---|
| C/C=C/C(C)(C)C.S | 2.77 ± 0.03 | +0.78 ± 0.02 | loss of hydrogen sulfide |
| C=CCC(C)(C)C.S | 2.98 ± 0.03 | +0.86 ± 0.02 | loss of hydrogen sulfide |
| C/C=C\C(C)(C)C.S | 3.06 ± 0.02 | +0.95 ± 0.02 | loss of hydrogen sulfide |
| CC(C)(C)C.CC=S | 3.38 ± 0.02 | +0.82 ± 0.02 |  |
| CC(=S)CC(C)(C)C.[H][H] | 3.54 ± 0.02 | +1.27 ± 0.02 | loss of hydrogen |
| CCC(S)C(C)(C)C | 3.62 ± 0.03 | -0.02 ± 0.02 |  |
| C.CC(C)(C)CC=S | 3.75 ± 0.09 | +0.75 ± 0.02 | loss of methane |
| CC(C)(C)CCCS | 3.79 ± 0.02 | -0.02 ± 0.02 |  |
| CC1CC(C)(C)CS1.[H][H] | 4.24 ± 0.09 | +0.63 ± 0.02 | loss of hydrogen |

Start: C=C=C[C@H](OC)[C@H](C)N

| product | barrier (eV) | reaction energy (eV) | kind |
|---|---|---|---|
| C=C1[CH-][C@H](OC)[C@H](C)[NH2+]1 | 1.23 ± 0.03 | +0.90 ± 0.03 | ring closure (ring of 5) |
| C=C/C=C/C(C)N.C=O | 2.10 ± 0.03 | -0.13 ± 0.03 | loss of formaldehyde |
| C=C/C=C/OC.CC=N | 2.16 ± 0.03 | +0.12 ± 0.03 |  |
| C=C/C=C\OC.CC=N | 2.24 ± 0.03 | +0.19 ± 0.03 |  |
| C#C/C=C/C(C)N.CO | 3.11 ± 0.03 | +0.74 ± 0.03 | loss of methanol |
| C=C=C=CC(C)N.CO | 3.18 ± 0.03 | +1.08 ± 0.03 | loss of methanol |